Computed reactions, easiest found (electronic energies, gas phase; relative to the pair in contact; products in contact; machine-learned potential, ±0.5 kcal/mol)

**CC(C)(C)/C=C/C#N.O=[N+]=O**
  CC(C)(C)/C=C/C#[N+][O-].N#[O+]   ΔE = 5.6 kcal/mol   barrier 30.8 kcal/mol  (substitution at oxygen)

**N#C/C=C/C(=O)O.O=[N+]=O**
  N#[O+].O=C(O)/C=C/C#[N+][O-]   ΔE = 9.7 kcal/mol   barrier 39.9 kcal/mol  (substitution at oxygen)
  O=C(O)C1C=C=N[N+](=O)O1   ΔE = 53.7 kcal/mol   barrier 58.5 kcal/mol  ([4+2] cycloaddition)

**C=CC#N.O=[N+]=O**
  N#CC1C[N+](=O)O1   ΔE = 1.2 kcal/mol   barrier 38.2 kcal/mol  ([2+2] cycloaddition)
  C=CC#[N+][O-].N#[O+]   ΔE = 8.8 kcal/mol   barrier 38.5 kcal/mol  (substitution at oxygen)
  C=C=C=N[N+](=O)O   ΔE = 36.7 kcal/mol   barrier 61.9 kcal/mol  (addition)
  C=C(C#N)O[NH+]=O   ΔE = 9.4 kcal/mol   barrier 68.6 kcal/mol  (addition)